Isomers by computed energy, kcal/mol (gas phase, electronic energies; best shapes found)

N#CC[S-]  0
N#C[CH-]S  21 ± 1
C=C=N[S-]  35 ± 1

O/N=C1\SC=C1Cl  0
O/N=C1/SC=C1Cl  3 ± 2
O=NC1=C(Cl)CS1  12 ± 2
C=C(Cl)C(=S)N=O  15 ± 2
O=N/C(Cl)=C1/CS1  17 ± 2
[O-]/N=C1\[S+]=CC1Cl  46 ± 2
[O-]/N=C1/[S+]=CC1Cl  47 ± 2

C/C(CC(N)C=O)=N/S  0
C/C(C/C(N)=C/O)=N/S  4 ± 2
C[C@@]12C[C@@H](N)[C@@H]1OSN2  16 ± 2
C[C@@]1(N=S)C[C@@H](N)[C@@H]1O  29 ± 2
CC(C=O)(CC=[NH2+])N[S-]  39 ± 2

COC1=PCC=C1  0
C=C1CC(OC)=P1  21 ± 1
COC1=CC2CP12  32 ± 1
COC1=P[C@@H]2C[C@H]12  35 ± 1

CC1=C(Cl)CC[C@@](C)(F)[C@H]1N  0
C/C(C=N)=C(\Cl)CCC(C)F  18 ± 1
C/C=C(\Cl)CCC(C)(F)C=N  20 ± 1
C/C(=C/N)C(Cl)C/C=C(\C)F  23 ± 1

C=N[C@@]1(CC)COC[C@@H]1S  0
C=NC(CC)(CO)C(C)=S  3 ± 1
C=NC(CC)(CO)C(=C)S  7 ± 1